Calculated relative energies of isomers, kJ/mol (gas phase, no zero-point energy; best shapes found; from a machine-learned potential, ±2 kJ/mol)

| isomer | energy |
|---|---|
| CN=C=C(C)C(C)=O | 0 |
| CC(=O)C#CN(C)C | 101 |
| CN=C=C=C(C)OC | 145 |
| C=N[C]/C=C(\C)OC | 176 |
| C=C(C#CNC)OC | 181 |
| C=[O+][C-](C)C#CNC | 349 |

| isomer | energy |
|---|---|
| CCC[SiH2]NC | 0 |
| CCC([SiH3])NC | 123 |
| CCC([SiH2-])[NH2+]C | 293 |

| isomer | energy |
|---|---|
| C/C=C/CCN(C)C(=O)CF | 0 |
| CC1=CCCN(C)C1(O)CF | 6 |
| CNCC/C=C(/C)C(=O)CF | 55 |

| isomer | energy |
|---|---|
| CC/C(F)=N\C(C)=N | 0 |
| C/C=C(F)\N=C(\C)N | 6 |
| C=C(N)N/C(F)=C\C | 67 |

| isomer | energy |
|---|---|
| C=NCC/C=C1\CC(C)C1=O | 0 |
| C=C[C@@]1(CN=C)C[C@@H](C)C1=O | 5 |
| C=C[C@@]1(CN=C)C[C@]1(C)C=O | 47 |
| C=C=C(CN=C)CC(C)C=O | 68 |

| isomer | energy |
|---|---|
| Cl[C@@]12CC[Si@@H](C1)OC2 | 0 |
| C=C1COC([SiH2]Cl)C1 | 97 |
| O=CC1(Cl)CC[SiH2]C1 | 123 |
| OCC1(Cl)C=C[SiH2]C1 | 155 |
| Cl[C@@]12CO[C@@H](C1)[SiH2]C2 | 166 |
| [SiH3][C@@H]1[C@@H]2C[C@@]1(Cl)CO2 | 284 |
| Cl[C@@]12C[OH+][C@@H](C1)[SiH-]C2 | 411 |